Calculated reactions (electronic energies, gas phase; products apart; machine-learned potential)

OCC[CH:2](C#[CH:1])[O:3][CH3:4] → OCC[CH:2]=C=[CH2:1].[O:3]=[CH2:4] (loss of formaldehyde): broken C2-O3, C4-H5; formed C1-H5; barrier 49 ± 1 kcal/mol, reaction energy +8 ± 1 kcal/mol

COC(CC[OH:3])[C:2]#[CH:1] → COC1CC[O:3][C:2]1=[CH2:1] (rearrangement): broken O3-H4; formed C1-H4, C2-O3; barrier 57 ± 1 kcal/mol, reaction energy -28 ± 1 kcal/mol

C#CC(OC)[CH2:1][CH2:2][OH:3] → C#CC(OC)[CH:1]=[CH2:2].[OH2:3] (loss of water): broken C1-H4, C2-O3; formed O3-H4; barrier 71 ± 1 kcal/mol, reaction energy +15 ± 1 kcal/mol

COC(CC[OH:3])[C:2]#[CH:1] → COC1CC[O:3][CH:1]=[CH:2]1 (rearrangement): broken O3-H4; formed C1-O3, C2-H4; barrier 78 ± 1 kcal/mol, reaction energy -30 ± 1 kcal/mol

CO[CH:3](CC[OH:4])[C:2]#[CH:1] → CO[C:3]1=[CH:2][CH2:1][O:4]CC1 (rearrangement): broken C3-H5, O4-H6; formed C1-O4, C1-H6, C2-H5; barrier 83 ± 2 kcal/mol, reaction energy -30 ± 1 kcal/mol

C#CC(OC)[CH2:1][CH2:2][OH:3] → C#CC(OC)[CH3:1].[CH2:2]=[O:3] (loss of formaldehyde): broken C1-C2, O3-H4; formed C1-H4; barrier 94 ± 1 kcal/mol, reaction energy +19 ± 1 kcal/mol

C=C(C)[N:1]1[O:2]CCN(C)[PH:3]1 → C=C(C)[N:1]=[PH:3]1N(C)CC[O:2]1 ([1,2] shift of a group): broken N1-O2; formed O2-P3; barrier 44 ± 2 kcal/mol, reaction energy -51 ± 1 kcal/mol

CC(=[CH2:1])[N:2]1PN(C)C[CH2:4][O:3]1 → CC([CH3:1])=[N:2]PN(C)C[CH:4]=[O:3] (rearrangement): broken N2-O3, C4-H5; formed C1-H5; barrier 48 ± 1 kcal/mol, reaction energy -37 ± 1 kcal/mol

C=C(C)[N:1]1[O:2][CH2:3][CH2:4][N:5](C)[PH:6]1 → C=C(C)[N:1]=[PH:6].C[N:5]=[CH2:4].[O:2]=[CH2:3] (fragmentation): broken N1-O2, C3-C4, N5-P6; barrier 51 ± 2 kcal/mol, reaction energy +28 ± 1 kcal/mol